Hydrogen transfer between molecules: 10 computed examples (electronic energies, gas phase; relative to the pair in contact; products in contact; machine-learned potential, ±0.6 kcal/mol)

(barrier, reaction energy; kcal/mol)
C[O-].N=CCc1cccs1 → CO.N=CCc1[c-]ccs1: 12, 10
CC(=N)S(C)(=O)=O.[NH4+] → CC(=[NH2+])S(C)(=O)=O.N: 1, -1
CC(=N)Cl.C[S-] → C=C([NH-])Cl.CS: 23, 22
CC(=N)c1ccc(F)cc1.C[O-] → CC(=N)c1[c-]cc(F)cc1.CO: 9, 8
C=[NH2+].CC(=N)Cl → C=N.CC(=[NH2+])Cl: 2, 1
COC(=O)C(C)=N.[NH4+] → COC(=O)C(C)=[NH2+].N: 8, 7
C=C[O-].CC(=N)CCl → C/C([NH-])=C\Cl.C=CO: 15, 14
C#CCC(=O)OC(C)=O.C=[N+]([O-])[O-] → C#CCC(=O)OC(=C)[O-].C[N+](=O)[O-]: 18, 5
CC#CC(C)=N.[F-] → C=C=C=C(C)[NH-].F: 1, -1
CC(=N)Cl.[CH2-]C#N → C=C([NH-])Cl.CC#N: 15, -1